Computed reactions and their energies (electronic energies, gas phase; products apart; from a machine-learned potential, ±0.03 eV)

reaction, reaction energy (eV)
C=C(C)C(CO)COCl >> C/C(=C/CO)CCl.C=O  -0.88
C=C(C)C(CO)COCl >> CC1(C)OCC1COCl  0.19
C=C(C)C(CO)COCl >> C[C@H]1COC[C@H]1COCl  -0.27